Computed reactions and barriers (electronic energies, gas phase; from a machine-learned potential, ±0.5 kcal/mol)

reactant: C[CH+:1][CH2:2]C[NH2:3]
product: C[CH2:1][CH:2]1C[NH2+:3]1
bonds: broken C2-H4; formed C1-H4, C2-N3
barrier: 6 kcal/mol
reaction energy: -30 kcal/mol

reactant: C[CH+][CH2:1]C[NH2:2]
product: C/C=[CH:1]/C[NH3+:2]
bonds: broken C1-H3; formed N2-H3
barrier: 7 kcal/mol
reaction energy: -40 kcal/mol

reactant: NCC[CH+:2][CH3:1]
product: NCC[CH2:2][CH2+:1]
bonds: broken C1-H3; formed C2-H3
barrier: 25 kcal/mol
reaction energy: 11 kcal/mol